Easiest reactions found, calculated (gas phase, electronic energies; reactants and products apart; closed-shell steps only; machine-learned potential)

CO.O=C(F)Cc1ccc(Cl)cc1
- COC(=O)Cc1ccc(Cl)cc1.F: barrier 120 ± 4 kJ/mol; ΔE -46 ± 4 kJ/mol
- O=C(F)CC1=CCC(Cl)=CC1CO: barrier 304 ± 9 kJ/mol; ΔE 22 ± 4 kJ/mol  (addition)
- COC(=O)F.Cc1ccc(Cl)cc1: barrier 325 ± 4 kJ/mol; ΔE -29 ± 4 kJ/mol
- COCc1ccc(Cl)cc1.O=CF: barrier 373 ± 4 kJ/mol; ΔE 57 ± 4 kJ/mol

---

CN(C)C.O=C(F)CC(F)(F)F
- COC(F)(CC(F)(F)F)N(C)C: barrier 251 ± 4 kJ/mol; ΔE -5 ± 4 kJ/mol

---

C=CCCC(=O)F.N
- C=CCCC(N)=O.F: barrier 112 ± 2 kJ/mol; ΔE -25 ± 2 kJ/mol
- C=CCCC(N)(O)F: barrier 146 ± 2 kJ/mol; ΔE -23 ± 2 kJ/mol  (addition)
- C[C@@H]1CC[C@@](N)(F)O1: barrier 193 ± 2 kJ/mol; ΔE -71 ± 2 kJ/mol
- CC(N)CCC(=O)F: barrier 242 ± 2 kJ/mol; ΔE -70 ± 2 kJ/mol  (addition)

---

CNSC(=N)NC(=O)OC
- CNS/C(N)=N\C(=O)OC: barrier 182 ± 3 kJ/mol; ΔE -3 ± 3 kJ/mol  ([1,3] hydrogen shift)
- CNSC(=N)/N=C(/O)OC: barrier 222 ± 3 kJ/mol; ΔE 91 ± 3 kJ/mol  ([1,3] hydrogen shift)
- CNSC(=N)N=C=O.CO: barrier 240 ± 3 kJ/mol; ΔE 118 ± 3 kJ/mol  (loss of methanol)
- CNS.COC(=O)N=C=N: barrier 265 ± 3 kJ/mol; ΔE 140 ± 3 kJ/mol

---

CC(C)CNC(O)[SiH3]
- CC(C)CN.O=C[SiH3]: barrier 165 ± 2 kJ/mol; ΔE 75 ± 2 kJ/mol
- CC(C)C/N=C\[SiH3].O: barrier 209 ± 2 kJ/mol; ΔE 45 ± 2 kJ/mol  (loss of water)
- CC(C)CNC=[SiH2].O: barrier 247 ± 2 kJ/mol; ΔE 114 ± 2 kJ/mol  (loss of water)
- C=NC(O)[SiH3].CCC: barrier 437 ± 2 kJ/mol; ΔE 90 ± 2 kJ/mol

---

C=CO.N#CCC(=O)F
- N#CCC(O)(F)CC=O: barrier 67 ± 3 kJ/mol; ΔE -88 ± 3 kJ/mol  (addition)
- N=C(CC=O)CC(=O)F: barrier 93 ± 3 kJ/mol; ΔE -79 ± 3 kJ/mol  (addition)
- CC(O)N=C=CC(=O)F: barrier 120 ± 3 kJ/mol; ΔE -29 ± 3 kJ/mol  (addition)
- CC(O)O/C(F)=C/C#N: barrier 125 ± 3 kJ/mol; ΔE -22 ± 3 kJ/mol  (addition)
- N#CC[C@@]1(F)C[C@@H](O)O1: barrier 143 ± 3 kJ/mol; ΔE -34 ± 3 kJ/mol  ([2+2] cycloaddition)
- C=COC(=N)CC(=O)F: barrier 216 ± 3 kJ/mol; ΔE -50 ± 3 kJ/mol  (addition)
- N#CCC(=O)C(O)CF: barrier 218 ± 3 kJ/mol; ΔE -43 ± 3 kJ/mol

---

CNC=C=C1OCC1S
- CN/C=C\[C@@]12OC[C@@H]1S2: barrier 118 ± 3 kJ/mol; ΔE -56 ± 3 kJ/mol
- C/N=C/C#CC(S)CO: barrier 140 ± 3 kJ/mol; ΔE -45 ± 3 kJ/mol
- CNCC#COCC=S: barrier 190 ± 3 kJ/mol; ΔE 68 ± 3 kJ/mol
- C=O.CNC=C=C=CS: barrier 232 ± 9 kJ/mol; ΔE 73 ± 3 kJ/mol  (retro-[2+2] cycloaddition)
- C#C[C@@H]1OC[C@H]1S.C=N: barrier 238 ± 3 kJ/mol; ΔE 109 ± 3 kJ/mol
- CNC=C=C(C=S)OC: barrier 317 ± 3 kJ/mol; ΔE -7 ± 3 kJ/mol
- CN/C=C/C1=C(S)CO1: barrier 346 ± 3 kJ/mol; ΔE -74 ± 3 kJ/mol  ([1,3] hydrogen shift)

---

C1C[C@@H]2C[C@@H]2N1.CSC1PS1
- CS[C@@H]1PC[C@H]2CCN[C@H]2S1: barrier 283 ± 10 kJ/mol; ΔE -149 ± 3 kJ/mol

---

CO/C(C)=C(\CCN)OCN
- C=N.CO/C(C)=C(/O)CCN: barrier 193 ± 3 kJ/mol; ΔE 69 ± 3 kJ/mol
- C=C/C(OCN)=C(/C)OC.N: barrier 267 ± 3 kJ/mol; ΔE 60 ± 3 kJ/mol  (loss of ammonia)
- C[C@@H]1OC[C@@]1(CCN)OCN: barrier 318 ± 9 kJ/mol; ΔE -5 ± 3 kJ/mol

---

C=P.COC(=O)CC(=O)F
- CO/C(=C/C(=O)F)OPC: barrier 106 ± 3 kJ/mol; ΔE -65 ± 3 kJ/mol  (addition)
- COC(=O)/C=C(\F)OPC: barrier 115 ± 3 kJ/mol; ΔE -59 ± 3 kJ/mol  (addition)
- COC(=O)/C=C(/F)OCP: barrier 149 ± 3 kJ/mol; ΔE 29 ± 3 kJ/mol  (addition)
- COPCC(=O)CC(=O)F: barrier 159 ± 3 kJ/mol; ΔE -97 ± 3 kJ/mol
- CO/C(=C/C(=O)F)OCP: barrier 165 ± 3 kJ/mol; ΔE 26 ± 3 kJ/mol  (addition)
- C=PC(O)(F)CC(=O)OC: barrier 176 ± 3 kJ/mol; ΔE -23 ± 3 kJ/mol  (addition)
- C=C(F)OPCC(=O)OC: barrier 178 ± 3 kJ/mol; ΔE -52 ± 3 kJ/mol
- C=O.O=C(F)CC(=O)CP: barrier 192 ± 3 kJ/mol; ΔE 18 ± 3 kJ/mol
- C=POC(F)CC(=O)OC: barrier 199 ± 3 kJ/mol; ΔE -81 ± 3 kJ/mol  (addition)
- C=POC(CC(=O)F)OC: barrier 207 ± 3 kJ/mol; ΔE -53 ± 3 kJ/mol  (addition)

---

O=C(F)Cc1ccc(Cl)cc1.c1ccoc1
- O=C(F)CC1=C[C@@H]2C(Cl)=C[C@H]1[C@@H]1OC=C[C@@H]12: barrier 170 ± 5 kJ/mol; ΔE 48 ± 5 kJ/mol  ([4+2] cycloaddition)
- O=C(F)CC1=C[C@@H]2[C@@H]3C=C[C@@H](O3)[C@]2(Cl)C=C1: barrier 172 ± 5 kJ/mol; ΔE 76 ± 5 kJ/mol  ([4+2] cycloaddition)
- O=C(F)[C@@H](c1ccc(Cl)cc1)[C@H]1C=CCO1: barrier 220 ± 5 kJ/mol; ΔE -16 ± 5 kJ/mol  (addition)
- O=C(F)[C@@H](c1ccc(Cl)cc1)[C@@H]1C=CCO1: barrier 222 ± 10 kJ/mol; ΔE -20 ± 5 kJ/mol  (addition)
- O=C(F)C[C@H]1C=C[C@](Cl)(c2ccco2)C=C1: barrier 251 ± 5 kJ/mol; ΔE 34 ± 5 kJ/mol  (addition)

---

CN=C=C=C(C)OC
- C=O.CC#C/C=N/C: barrier 211 ± 2 kJ/mol; ΔE 53 ± 2 kJ/mol  (loss of formaldehyde)
- C=O.CC#C/C=N\C: barrier 214 ± 2 kJ/mol; ΔE 52 ± 2 kJ/mol  (loss of formaldehyde)
- CN=C=C(C)C(C)=O: barrier 236 ± 2 kJ/mol; ΔE -145 ± 2 kJ/mol  ([1,3] shift of a group)
- C=N[C]/C=C(\C)OC: barrier 267 ± 2 kJ/mol; ΔE 31 ± 2 kJ/mol  ([1,4] hydrogen shift)
- C=C(C#CNC)OC: barrier 280 ± 2 kJ/mol; ΔE 36 ± 2 kJ/mol  ([1,5] hydrogen shift)
- C=[O+][C-](C)C#CNC: barrier 310 ± 2 kJ/mol; ΔE 204 ± 2 kJ/mol  ([1,6] hydrogen shift)
- CC(=O)C#CN(C)C: barrier 336 ± 3 kJ/mol; ΔE -44 ± 3 kJ/mol  ([1,5] shift of a group)